Calculated reactions, lowest barriers found (gas phase, no zero-point energy; reactants and products apart; machine-learned potential)

Start: C=C/C(C)=[BH-]/C#[O+]

| product | barrier (kcal/mol) | reaction energy (kcal/mol) |
|---|---|---|
| C=CC(=C)BC=O | 53.0 ± 0.6 | 18.9 ± 0.5 |


Start: [CH2-][S+](C)C.c1ccc(-c2ccco2)cc1

| product | barrier (kcal/mol) | reaction energy (kcal/mol) |
|---|---|---|
| C[S+](C)CC1[CH-]C=CC=C1c1ccco1 | 26.8 ± 1.1 | 15.3 ± 1.1 |


Start: COc1ccc(C(=O)/C=C/C(O)Cl)cc1

| product | barrier (kcal/mol) | reaction energy (kcal/mol) |
|---|---|---|
| COc1ccc(C(=O)/C=C/C=O)cc1.Cl | 30.6 ± 1.1 | 9.1 ± 1.1 |